Isomers, calculated energies in kJ/mol (electronic energies, gas phase; best shapes found; from a machine-learned potential)

isomer,energy
C[Si](C)(O)C1=NOC1,0
C=C(N=O)[Si](C)(C)O,1 ± 2
[C-]#[N+]OC[Si](C)(C)O,94 ± 2
C[Si](C)(O)N1[C]CO1,101 ± 2

isomer,energy
C/C(=C\NC=S)C(=N)Cl,0
CC(/C=N/C=S)=C(/N)Cl,37 ± 3
CC1=C(Cl)NC1NC=S,96 ± 3
CC1=C(Cl)NC1/N=C/S,139 ± 3
C[C@@]12C(Cl)=N[C@@H]1N[C@@H]2S,146 ± 3
C=C1[C@@H]2N[C@H](S)[C@@]1(Cl)N2,172 ± 3
CC1=C(Cl)[NH2+]C1/N=C\[S-],184 ± 3

isomer,energy
CC(CN)(NC=O)C(S)S,0
C[C@@]1(C(S)S)NCO[C@@H]1N,40 ± 3
CC1(C(S)S)CNOCN1,196 ± 3
C=NC(C)(CNO)C(S)S,252 ± 3
C=[NH+]C(C)(CN[O-])C(S)S,396 ± 9

isomer,energy
CN(C)C1(C)NC(=O)C=CP1,0
CN(C)C1(C)NC(O)=C=CP1,213 ± 3
CN(C)C(C)(N)PC=C=C=O,216 ± 3

isomer,energy
S=[PH]=C1C=CC=C1,0
PSC1=CC#CC1,369 ± 2
PSC1C#CC=C1,390 ± 2
PSC1C=C=C=C1,434 ± 2

isomer,energy
C/C=C(F)\C(O)=N\N,0
CC/C(F)=C(\O)N=N,28 ± 2
CCC1(F)NN=C1O,33 ± 2